Lowest calculated barriers found (gas phase, no zero-point energy; reactants and products apart; closed-shell steps only; from a machine-learned potential)

**C=CNCS**
1. C/C=[NH+]\C[S-]; Ea = 111 ± 2 kJ/mol, energy change 90 ± 2 kJ/mol
2. C=C[NH2+]C[S-]; Ea = 157 ± 2 kJ/mol, energy change 123 ± 1 kJ/mol
3. C/C=[NH+]/C[S-]; Ea = 158 ± 1 kJ/mol, energy change 86 ± 2 kJ/mol
4. C1CSCN1; Ea = 276 ± 8 kJ/mol, energy change -56 ± 1 kJ/mol
5. C/C=N/CS; Ea = 277 ± 1 kJ/mol, energy change -12 ± 1 kJ/mol


**CCC(Cl)=C=C=C(C)Cl**
1. C/C=C(\Cl)C#CC(C)Cl; Ea = 262 ± 3 kJ/mol, energy change -28 ± 3 kJ/mol
2. C=C(Cl)C#CC(Cl)CC; Ea = 269 ± 3 kJ/mol, energy change -16 ± 3 kJ/mol
3. CC=C=C=C=C(C)Cl.Cl; Ea = 270 ± 3 kJ/mol, energy change 105 ± 3 kJ/mol
4. C=C=C=C=C(Cl)CC.Cl; Ea = 270 ± 3 kJ/mol, energy change 116 ± 3 kJ/mol
5. CC(Cl)C#CC1(Cl)CC1; Ea = 322 ± 3 kJ/mol, energy change 19 ± 3 kJ/mol
6. CC[C@@]1(Cl)C#C[C@@]1(C)Cl; Ea = 405 ± 9 kJ/mol, energy change 294 ± 3 kJ/mol


**FC(F)(F)OCN=C=S.[CH2-][S+](C)C**
1. C[S+](C)C/C([S-])=N/COC(F)(F)F; Ea = 38 ± 4 kJ/mol, energy change -147 ± 4 kJ/mol


**N#CC1=C(N)[C@@]2(N1)O[C@H]2O**
1. N#CC(=N)/C(N)=C1/OC1O; Ea = 123 ± 3 kJ/mol, energy change -26 ± 3 kJ/mol
2. N#CC1=C(N)C(O)(C=O)N1; Ea = 148 ± 3 kJ/mol, energy change -86 ± 3 kJ/mol


**C=C/C(F)=C(/Cl)CN**
1. FC1=CC[NH2+]C[C-]1Cl; Ea = 167 ± 2 kJ/mol, energy change 163 ± 2 kJ/mol
2. C=C/C(F)=C\C=N.Cl; Ea = 293 ± 2 kJ/mol, energy change 38 ± 2 kJ/mol


**C=NC(C)(C)C(C)C**
1. C=CC.CN=C(C)C; Ea = 228 ± 2 kJ/mol, energy change 84 ± 2 kJ/mol
2. CC1CCNC1(C)C; Ea = 394 ± 2 kJ/mol, energy change -59 ± 2 kJ/mol
3. C=CC.C=NC(C)C; Ea = 409 ± 2 kJ/mol, energy change 97 ± 2 kJ/mol
4. CC1CC=NC1(C)C.[H][H]; Ea = 435 ± 2 kJ/mol, energy change 43 ± 2 kJ/mol